Easiest reactions found, calculated (electronic energies, gas phase; reactants and products apart; closed-shell steps only)

# O=C=C1C(F)=CC1S
- O=C=C=C(F)/C=C/S: reaction energy -37 ± 2 kJ/mol, activation energy 106 ± 2 kJ/mol
- O=C=C=C(F)CC=S: reaction energy -12 ± 2 kJ/mol, activation energy 180 ± 3 kJ/mol
- O=C(S)C1=CC=C1F: reaction energy +83 ± 2 kJ/mol, activation energy 185 ± 2 kJ/mol
- O=C=C/C(F)=C\C=S: reaction energy -92 ± 2 kJ/mol, activation energy 185 ± 2 kJ/mol
- OC#C/C(F)=C\C=S: reaction energy +49 ± 2 kJ/mol, activation energy 191 ± 2 kJ/mol
# CCNC=O.CNC(Cl)OC
- C/N=C/OC.CCNC=O.Cl: reaction energy +37 ± 3 kJ/mol, activation energy 46 ± 3 kJ/mol
# C=C1[C@H](C)[C@@]1(P)OC
- C/C=C(\C)C(=P)OC: reaction energy -131 ± 2 kJ/mol, activation energy 223 ± 9 kJ/mol
# C=C(CC)C(C#N)CCCC
- C#CCC.CCCCCC#N: reaction energy +146 ± 3 kJ/mol, activation energy 509 ± 3 kJ/mol
# CC(C)[C@@H]1CO[C@H](F)OC1
- C=CC(C)C.C=O.O=CF: reaction energy +168 ± 3 kJ/mol, activation energy 306 ± 3 kJ/mol
- CC(C)C(CO)CO[C]F: reaction energy +194 ± 3 kJ/mol, activation energy 318 ± 3 kJ/mol
- C=C(COC(O)F)C(C)C: reaction energy +42 ± 3 kJ/mol, activation energy 347 ± 3 kJ/mol
- CC(C)C(C=O)COCF: reaction energy +58 ± 3 kJ/mol, activation energy 433 ± 3 kJ/mol
# C1S[C@H]2O[C@@H]12
- O=C1CSC1: reaction energy -129 ± 1 kJ/mol, activation energy 162 ± 1 kJ/mol
- O=CC1CS1: reaction energy -114 ± 2 kJ/mol, activation energy 170 ± 2 kJ/mol
- C=COC=S: reaction energy -71 ± 1 kJ/mol, activation energy 197 ± 9 kJ/mol
# CCC1(C)CC1.O=COCS
- CC[C@]1(C)C[C@H]1C=O.OCS: reaction energy +32 ± 3 kJ/mol, activation energy 310 ± 3 kJ/mol
- C=C.CCC(C)(C=O)OCS: reaction energy +72 ± 3 kJ/mol, activation energy 342 ± 3 kJ/mol
- C[C@H]([C@H](O)OCS)C1(C)CC1: reaction energy -6 ± 3 kJ/mol, activation energy 351 ± 3 kJ/mol
- CCC1(CC(O)OCS)CC1: reaction energy -3 ± 3 kJ/mol, activation energy 352 ± 3 kJ/mol
# CC(F)/N=C/CO
- C[C@H](F)N[C@H]1CO1: reaction energy +68 ± 2 kJ/mol, activation energy 219 ± 2 kJ/mol
- C=C/N=C/CO.F: reaction energy +75 ± 2 kJ/mol, activation energy 230 ± 2 kJ/mol
- C/C=N/C=C\O.F: reaction energy +42 ± 2 kJ/mol, activation energy 288 ± 2 kJ/mol
- CC(F)N/C=C/O: reaction energy +21 ± 2 kJ/mol, activation energy 301 ± 2 kJ/mol
- C=C=NC(C)F.O: reaction energy +87 ± 2 kJ/mol, activation energy 359 ± 2 kJ/mol
- C=C/N=C(/C)F.O: reaction energy +30 ± 2 kJ/mol, activation energy 399 ± 2 kJ/mol
- C=NC(C)F.C=O: reaction energy +105 ± 2 kJ/mol, activation energy 449 ± 2 kJ/mol